Isomers, calculated energies in kcal/mol (gas phase, no zero-point energy; best shapes found; from a machine-learned potential, ±0.8 kcal/mol)

C=CC(C)(Cl)C(C)(C)C(=O)O  0.0
CC1=CCOC(O)(Cl)C1(C)C  6.0
C[C@H]1[C@H]2CO[C@](Cl)(O2)C1(C)C  11.3
C/C(=C/CO)C(C)(C)C(=O)Cl  14.5